Lowest calculated barriers found (gas phase, no zero-point energy; products in contact; ±0.04 eV)

**C[Si-](C)(C)(OO)C1=CC(=O)OC1=O**

| product | barrier (eV) | reaction energy (eV) | kind |
|---|---|---|---|
| C[Si](C)(C)OO.O=C1C=C=C([O-])O1 | 0.22 | -0.27 | dissociation |